Isomers by computed energy, kcal/mol (gas phase, no zero-point energy; best shapes found; ±0.7 kcal/mol)

N=CNNC(=O)C#CCO < N=CNOC(=N)C#CCO < OCC#CC1NNC=NO1 < C1=NOC(/C=C2\CO2)NN1 < OCC#C/C=N/N/C=N\O
0.0, 30.5, 45.8, 48.0, 50.2